Calculated reactions and barriers (electronic energies, gas phase; reactants and products apart; closed-shell steps only)

BC/C(=[CH:1]\F)[O:2][CH2:3][NH2:4]>>BCC([CH2:1]F)=[O:2].[CH2:3]=[NH:4]
broken O2–C3, N4–H5; formed C1–H5
activation energy 38 ± 1 kcal/mol, ΔE +5 ± 1 kcal/mol

BC/C(=C\F)[O:1][CH2:2][NH2:3]>>BC/C(=C\F)[OH:1].[CH2:2]=[NH:3]
broken O1–C2, N3–H4; formed O1–H4
activation energy 50 ± 1 kcal/mol, ΔE +19 ± 1 kcal/mol


CC1=[C:1](F)[S:2]1.NPC[S:3][CH:4]=O>>C[C-]1[C:1](F)([CH:4]=O)[S+:2]1[S:3]CPN
broken S3–C4; formed C1–C4, S2–S3
activation energy 23 ± 1 kcal/mol, ΔE -2 ± 1 kcal/mol

CC1=[C:1](F)[S:2]1.NPCS[CH:3]=[O:4]>>CC([C@@:1]1(F)[C@H:3](SCPN)[O:4]1)=[S:2]
broken C1–S2; formed C1–C3, C1–O4
activation energy 24 ± 1 kcal/mol, ΔE -35 ± 1 kcal/mol


CC1CCC=[C:3]=C1[O:2][CH3:1]>>CC1CCC=[C:3]([CH3:1])C1=[O:2]
broken C1–O2; formed C1–C3
activation energy 44 ± 1 kcal/mol, ΔE -64 ± 1 kcal/mol

CO[C:1]1=C=C[CH2:2][CH2:3][CH:4]1C>>CO[C:1]#CC=[CH2:2].C[CH:4]=[CH2:3]
broken C1–C4, C2–C3
activation energy 60 ± 1 kcal/mol, ΔE +32 ± 1 kcal/mol

COC1=C=[CH:1][CH2:2][CH2:3]C1C>>COC(=C=[CH2:1])C(C)[CH:3]=[CH2:2]
broken C1–C2, C3–H4; formed C1–H4
activation energy 67 ± 1 kcal/mol, ΔE 0 ± 1 kcal/mol


C1OOC[C:2]1=[O:1].F[P:3]1C[CH:4]1Cl>>F[P:3]1C[CH:4](Cl)[C:2]2(COOC2)[O:1]1
broken P3–C4; formed O1–P3, C2–C4
activation energy 44 ± 1 kcal/mol, ΔE -54 ± 1 kcal/mol


C[C@H](C[C@@H](C)[C:2]#[N:3])[NH2:1]>>C[C@@H]1C[C@@H](C)[C:2](=[NH:3])[NH:1]1
broken N1–H4; formed N1–C2, N3–H4
activation energy 66 ± 1 kcal/mol, ΔE -6 ± 1 kcal/mol

C[C@@H](C#N)[CH2:3][C@@H:1](C)[NH2:2]>>CC(C#N)[CH3:3].C[CH:1]=[NH:2]
broken C1–C3, N2–H4; formed C3–H4
activation energy 105 ± 1 kcal/mol, ΔE +19 ± 1 kcal/mol


CC(Br)[C:2](C/[C:3](C)=[CH:4]/O)=[CH2:1]>>C[C@@H](Br)[C@@:2]12C[C@:3]1(C)[C@H:4](O)[CH2:1]2
formed C1–C4, C2–C3
activation energy 58 ± 1 kcal/mol, ΔE +9 ± 1 kcal/mol

C/[C:2](CC(=[CH2:1])[CH:4](C)Br)=[CH:3]\O>>C[C:2]1([CH2:3]O)CC(=[C:4](C)Br)[CH2:1]1
broken C4–H5; formed C1–C2, C3–H5
activation energy 63 ± 2 kcal/mol, ΔE +6 ± 1 kcal/mol

C/C([CH2:3][C:2](C(C)Br)=[CH2:1])=[CH:4]\O>>CC(=[CH2:3])[CH2:4]O.CC(Br)[C:2]#[CH:1]
broken C1–H5, C2–C3; formed C4–H5
activation energy 77 ± 1 kcal/mol, ΔE +45 ± 1 kcal/mol

C/C(=C\O)[CH2:2]C(C(C)Br)=[CH2:1]>>CC(=C\O)/[CH:2]=C(\C(C)Br)[CH3:1]
broken C2–H3; formed C1–H3
activation energy 77 ± 1 kcal/mol, ΔE -2 ± 1 kcal/mol


F[C@@:4]1([Br:5])[C@H:2]([NH2:1])[CH2:3]1>>F[C:4]([CH:2]=[NH:1])=[CH2:3].[BrH:5]
broken N1–H6, C2–C3, C4–Br5; formed Br5–H6
activation energy 25 ± 1 kcal/mol, ΔE 0 ± 1 kcal/mol

N[C@@H]1[CH2:1][C@@:2]1(Br)[F:3]>>NC1[CH:1]=[C:2]1Br.[FH:3]
broken C1–H4, C2–F3; formed F3–H4
activation energy 79 ± 1 kcal/mol, ΔE +32 ± 1 kcal/mol

N[C@@H:1]1C[C@@:2]1(Br)[F:3]>>N[C:1]1=[C:2](Br)C1.[FH:3]
broken C1–H4, C2–F3; formed F3–H4
activation energy 81 ± 1 kcal/mol, ΔE +29 ± 1 kcal/mol


N=C=[C:1]1[Si@H](CO)[C@H:2]1[O:3][NH2:4]>>N=C=[C:1]([SiH](CO)[CH:2]=[O:3])[NH2:4]
broken C1–C2, O3–N4; formed C1–N4
activation energy 37 ± 2 kcal/mol, ΔE -56 ± 1 kcal/mol

N[O:3][C@H:2]1C(=C=[NH:1])[Si@@H]1CO>>N[OH:3].OC[SiH]1C(C#[N:1])=[CH:2]1
broken N1–H4, C2–O3; formed O3–H4
activation energy 43 ± 1 kcal/mol, ΔE -8 ± 1 kcal/mol


BrCCS[CH:2]=[CH2:1].C1=CC(=[CH2:3])[CH2:4]N1>>BrCCS[CH:2]([CH3:1])[CH2:3]c1cc[nH][cH:4]1
broken C4–H5; formed C1–H5, C2–C3
activation energy 27 ± 1 kcal/mol, ΔE -47 ± 1 kcal/mol

BrCCS[CH:2]=[CH2:1].C=C1C[NH:4]C=[CH:3]1>>C=C1C[N:4]=C[C@@H:3]1[C@@H:2](SCCBr)[CH3:1]
broken N4–H5; formed C1–H5, C2–C3
activation energy 33 ± 1 kcal/mol, ΔE -24 ± 1 kcal/mol

BrCCS[CH:2]=[CH2:1].C=C1C=C[NH:3]C1>>C=C1C=C[N:3]([CH:2](SCCBr)[CH3:1])C1
broken N3–H4; formed C1–H4, C2–N3
activation energy 51 ± 1 kcal/mol, ΔE -22 ± 1 kcal/mol


CCN[C:1]1([CH3:2])C[S:3]1>>CCN[C:1](C[SH:3])=[CH2:2]
broken C1–S3, C2–H4; formed S3–H4
activation energy 36 ± 1 kcal/mol, ΔE +1 ± 1 kcal/mol

C[CH2:1][NH:2][C:3]1(C)C[S:4]1>>C[CH2:1][S:4]C[C:3](C)=[NH:2]
broken C1–N2, C3–S4; formed C1–S4
activation energy 72 ± 1 kcal/mol, ΔE -6 ± 1 kcal/mol

CCN[C:1]1([CH3:2])[CH2:3][S:4]1>>CCN[C:1]([CH2:3][CH3:2])=[S:4]
broken C1–C2, C3–S4; formed C2–C3
activation energy 75 ± 2 kcal/mol, ΔE -16 ± 1 kcal/mol

CC1([NH:3][CH2:2][CH3:1])CS1>>CC1([NH2:3])CS1.[CH2:1]=[CH2:2]
broken C1–H4, C2–N3; formed N3–H4
activation energy 77 ± 1 kcal/mol, ΔE +21 ± 1 kcal/mol


CN[C@@H]([C@H](C)[OH:3])[C:2](C)=[CH2:1]>>CN[C@H]1[C@H](C)[O:3][C:2]1(C)[CH3:1]
broken O3–H4; formed C1–H4, C2–O3
activation energy 69 ± 1 kcal/mol, ΔE +2 ± 1 kcal/mol

C=C(C)[C@@H](NC)[C@H:1]([CH3:2])[OH:3]>>C=C(C)C(NC)[CH:1]=[CH2:2].[OH2:3]
broken C1–O3, C2–H4; formed O3–H4
activation energy 76 ± 1 kcal/mol, ΔE +16 ± 1 kcal/mol

CN[C@@H]([C@H](C)[OH:3])[C:2](C)=[CH2:1]>>CN[C@H]1[C@H](C)[O:3][CH2:1][C@H:2]1C
broken O3–H4; formed C1–O3, C2–H4
activation energy 79 ± 1 kcal/mol, ΔE -7 ± 1 kcal/mol

C=C(C)[C@@H:1](NC)[C@H:2](C)[OH:3]>>C=C(C)[CH2:1]NC.C[CH:2]=[O:3]
broken C1–C2, O3–H4; formed C1–H4
activation energy 84 ± 1 kcal/mol, ΔE +15 ± 1 kcal/mol


CC[CH:1]1[CH2:2]C=N[O:3][CH2:4]1>>C(N=[O:3])=[CH2:2].CC[CH:1]=[CH2:4]
broken C1–C2, O3–C4
activation energy 65 ± 1 kcal/mol, ΔE +48 ± 1 kcal/mol

CCC1CO[N:2]=[CH:1]C1>>CCC1CO[NH:2][C:1]C1
broken C1–H3; formed N2–H3
activation energy 76 ± 1 kcal/mol, ΔE +35 ± 1 kcal/mol

CC[CH:1]1C[CH:2]=N[O:3][CH2:4]1>>CC[C:1](C[CH2:2]N=[O:3])=[CH2:4]
broken C1–H5, O3–C4; formed C2–H5
activation energy 83 ± 1 kcal/mol, ΔE +24 ± 1 kcal/mol

CCC1C[CH:1]=[N:2][O:3]C1>>CCC1C[C:1](=[NH:2])[O:3]C1
broken C1–H4, N2–O3; formed C1–O3, N2–H4
activation energy 90 ± 1 kcal/mol, ΔE -40 ± 1 kcal/mol

CCC1[CH2:1]C=N[O:2][CH2:3]1>>CCC(/[CH:1]=C\N=[O:2])[CH3:3]
broken C1–H4, O2–C3; formed C3–H4
activation energy 94 ± 1 kcal/mol, ΔE +22 ± 1 kcal/mol